Calculated reactions, lowest barriers found (gas phase, no zero-point energy; reactants and products apart; closed-shell steps only; machine-learned potential, ±0.03 eV)

Start: CC(C)(C)/C=C/C(=O)COC(F)(F)F

| product | barrier (eV) | reaction energy (eV) |
|---|---|---|
| CC(C)(C)/C=C/C(O)=C\OC(F)(F)F | 2.76 | 0.44 |
| CC(C)(C)C=C=C(O)COC(F)(F)F | 3.18 | 1.07 |
| CC(C)(C)/C=C/CC(=O)OC(F)(F)F | 3.73 | -0.51 |

Start: C=CC(=O)CS(C)=O.NN

| product | barrier (eV) | reaction energy (eV) |
|---|---|---|
| CS(=O)CC(=O)CCNN | 1.60 | -0.83 |
| CC(NN)C(=O)CS(C)=O | 2.44 | -0.86 |

Start: N#CC(O)(CCl)CCC(=O)O

| product | barrier (eV) | reaction energy (eV) |
|---|---|---|
| C=CC(=O)O.N=C=C(O)CCl | 3.04 | 2.47 |
| N#C/C(=C\Cl)CCC(=O)O.O | 3.39 | 0.57 |
| N#C/C(=C/CC(=O)O)CCl.O | 3.47 | 0.69 |
| CCC(O)(C#N)CCl.O=C=O | 3.54 | -0.16 |
| O=C(O)[C@H]1C[C@@](O)(CCl)[C]N1 | 3.62 | 1.61 |
| N#CC(O)(CCl)CC=C=O.O | 3.63 | 1.74 |
| CCC(C#N)(CCl)OC(=O)O | 4.23 | 0.14 |
| CCC(=O)O.N#CC(=O)CCl | 4.35 | 0.98 |